[R]CC#N with nitronium (substitution at oxygen): computed barriers against R (electronic energies, gas phase; relative to the pair in contact; products in contact; lowest routes found; ±3 kJ/mol)

R = tert-butyl: CC(C)(C)CC#N.O=[N+]=O → CC(C)(C)CC#[N+][O-].N#[O+]

R,barrier / kJ/mol,reaction energy / kJ/mol
methoxymethyl,163,26
isopropyl,160,33
trimethylsilyl,128,26
H,177,45
tert-butyl,158,32
dihydroxyboryl,150,28
oxiranyl,172,43
formyl,182,17